Computed reactions and their energies (gas phase, electronic energies; products apart; ±0.5 kcal/mol)

# CC/C(C)=C(/S)NCl
* C/C=C(/C)C(=N)S.Cl, energy change -16 kcal/mol  (loss of hydrogen chloride)

# CN[C@H](C)[Si@@]1(C)C[C@@H]1N
* CNC(C)[Si](C)(C)C=N, energy change -21 kcal/mol

# C/C(O)=C(\C)C1CO1
* CC(=O)/C(C)=C\CO, energy change -19 kcal/mol
* CO/C=C(\C)C(C)=O, energy change -15 kcal/mol